Isomers, calculated energies in eV (gas phase, no zero-point energy; best shapes found; from a machine-learned potential)

isomer,energy
C/C(Cl)=C(/N)C(C)C,0.00
CCC/C(N)=C(\C)Cl,0.01 ± 0.02
C[C@@H]1C[C@@]1(N)[C@@H](C)Cl,0.40 ± 0.02
C[C@@H]1[CH-][C@@]1([NH3+])[C@@H](C)Cl,3.41 ± 0.02

---

isomer,energy
BCOC1=CC(C)(OC)CC1,0.00
BCOC(=C)/C=C(\CC)OC,0.53 ± 0.03
BCO/C(C)=C/C(=C/C)OC,0.73 ± 0.03
BCOC1=CC(CC)(OC)C1,0.94 ± 0.03

---

isomer,energy
C=C1O[C@@H](CC)C[C@H]1C,0.00
C/C=C\CC(C)C(C)=O,0.04 ± 0.02
CC/C=C/C(C)C(C)=O,0.04 ± 0.02

---

isomer,energy
CC(Cl)(C=S)CNC=O,0.00
C[C@@]1(Cl)CN[C@H](O)C1=S,0.35 ± 0.03
CC(Cl)(CN)C(=S)C=O,0.75 ± 0.03
C[C@@]1(Cl)CN[C@@H]2O[C@@]21S,0.99 ± 0.03
C=NC(O)/C(S)=C(/C)Cl,1.03 ± 0.03
CC(Cl)([C]S)CNC=O,1.89 ± 0.03

---

isomer,energy
CC1=NC(F)(Cl)C=C1,0.00
CC(=N)C=C=C(F)Cl,1.50 ± 0.02
C=C(N)C=C=C(F)Cl,1.60 ± 0.02
CC1=NC1/C=C(/F)Cl,1.68 ± 0.02
CC(N)=C=C=C(F)Cl,1.93 ± 0.02
C/C(=C/C#CF)NCl,3.18 ± 0.02

---

isomer,energy
CC1CCSC1,0.00
CCCC1CS1,0.64 ± 0.02
CCC1CSC1,0.73 ± 0.02
CC/C=C/CS,0.79 ± 0.02
C=CC(C)CS,0.81 ± 0.02
SCC1CCC1,1.00 ± 0.02